Easiest reactions found, calculated (electronic energies, gas phase; reactants and products apart; closed-shell steps only)

From C=CC1CC1.c1ccoc1
  C1=C[C@@H]2O[C@H]1C[C@@H]2C1CC1   activation energy 28.0 ± 0.4 kcal/mol, ΔE -11.9 ± 0.4 kcal/mol  ([4+2] cycloaddition)
  C1=COC(CC=C2CC2)C1   activation energy 45.0 ± 0.4 kcal/mol, ΔE 2.2 ± 0.4 kcal/mol  (addition)
  CC(c1ccoc1)C1CC1   activation energy 89.7 ± 0.5 kcal/mol, ΔE -25.2 ± 0.4 kcal/mol  (addition)

From C=CS(C)(=O)=O.c1ccoc1
  CS1(=O)=CCC2OC=CC2O1   activation energy 40.5 ± 0.8 kcal/mol, ΔE 23.4 ± 0.8 kcal/mol  ([4+2] cycloaddition)
  CS(=O)(O)=CCc1ccco1   activation energy 48.9 ± 0.8 kcal/mol, ΔE 15.9 ± 0.8 kcal/mol  (addition)
  CS(=O)(=O)/C=C/C1C=CCO1   activation energy 49.3 ± 0.8 kcal/mol, ΔE -5.9 ± 0.8 kcal/mol  (addition)
  C=C(C1C=CCO1)S(C)(=O)=O   activation energy 53.4 ± 0.8 kcal/mol, ΔE -5.9 ± 0.8 kcal/mol  (addition)
  CS(=O)(O)=CCc1ccoc1   activation energy 56.8 ± 0.8 kcal/mol, ΔE 19.2 ± 0.8 kcal/mol  (addition)

From C=CF.c1ccoc1
  F[C@@H]1C[C@@H]2C=C[C@H]1O2   activation energy 25.2 ± 0.6 kcal/mol, ΔE -13.8 ± 0.6 kcal/mol  ([4+2] cycloaddition)
  C=C(F)C1C=CCO1   activation energy 53.7 ± 0.6 kcal/mol, ΔE -5.9 ± 0.6 kcal/mol  (addition)
  F/C=C\C1C=CCO1   activation energy 54.2 ± 0.6 kcal/mol, ΔE -3.1 ± 0.6 kcal/mol  (addition)
  F[C@@H]1C[C@H]2OC=C[C@@H]12   activation energy 78.9 ± 0.6 kcal/mol, ΔE -7.7 ± 0.6 kcal/mol  ([2+2] cycloaddition)
  FC1CC=CC=CO1   activation energy 89.6 ± 2.1 kcal/mol, ΔE -18.9 ± 0.6 kcal/mol

From C#CC=C.c1ccoc1
  C=CC1=C[C@@H]2C=C[C@H]1O2   activation energy 27.5 ± 0.4 kcal/mol, ΔE -14.9 ± 0.4 kcal/mol  ([4+2] cycloaddition)
  C1=CC[C@@H]2OC=C[C@@H]2C=1   activation energy 33.3 ± 0.4 kcal/mol, ΔE -3.9 ± 0.4 kcal/mol  ([4+2] cycloaddition)
  C=C=C=CC1C=COC1   activation energy 45.5 ± 0.4 kcal/mol, ΔE 1.6 ± 0.4 kcal/mol  (addition)
  C#CC(=C)C1C=CCO1   activation energy 55.4 ± 0.4 kcal/mol, ΔE -5.2 ± 0.4 kcal/mol  (addition)

From C=CCC(=O)O.c1ccoc1
  O=C(O)C[C@@H]1C[C@H]2C=C[C@@H]1O2   activation energy 23.0 ± 0.5 kcal/mol, ΔE -15.0 ± 0.4 kcal/mol  ([4+2] cycloaddition)
  O=C(O)/C=C/CC1C=COC1   activation energy 40.6 ± 0.4 kcal/mol, ΔE -8.2 ± 0.5 kcal/mol  (addition)
  C=C/C=C(/O)OC1CC=CO1   activation energy 48.4 ± 0.4 kcal/mol, ΔE 18.5 ± 0.4 kcal/mol  (addition)
  O=C(O)C/C=C\C1C=CCO1   activation energy 53.8 ± 0.5 kcal/mol, ΔE -2.8 ± 0.4 kcal/mol  (addition)
  C=C(CC(=O)O)C1C=CCO1   activation energy 55.9 ± 0.5 kcal/mol, ΔE -6.8 ± 0.4 kcal/mol  (addition)

From C=CP(C)C.c1ccoc1
  CP(C)[C@@H]1C[C@H]2C=C[C@@H]1O2   activation energy 22.5 ± 0.7 kcal/mol, ΔE -12.5 ± 0.7 kcal/mol  ([4+2] cycloaddition)
  C=C(C1C=CCO1)P(C)C   activation energy 56.9 ± 0.7 kcal/mol, ΔE -5.2 ± 0.7 kcal/mol  (addition)
  CP(C)CCc1ccco1   activation energy 87.9 ± 0.7 kcal/mol, ΔE -27.9 ± 0.7 kcal/mol  (addition)

From C=Cc1ccccc1.NN
  NNC/C=C1/C=CC=CC1   activation energy 43.4 ± 0.7 kcal/mol, ΔE 12.7 ± 0.7 kcal/mol  (addition)
  CC(NN)c1ccccc1   activation energy 51.3 ± 0.7 kcal/mol, ΔE -20.7 ± 0.7 kcal/mol  (addition)
  C=C[C@H]1C=C[C@H](NN)C=C1   activation energy 57.9 ± 0.7 kcal/mol, ΔE 18.7 ± 0.7 kcal/mol  (addition)
  C=CC1=CC=CC(NN)C1   activation energy 65.0 ± 0.7 kcal/mol, ΔE 11.1 ± 0.7 kcal/mol  (addition)

From C=CS(C)=O.NN
  C=CNN.CSO   activation energy 38.8 ± 0.5 kcal/mol, ΔE -7.5 ± 0.5 kcal/mol

From C=C.NN
  CCNN   activation energy 52.2 ± 0.3 kcal/mol, ΔE -22.6 ± 0.3 kcal/mol  (addition)
  C=CNN.[H][H]   activation energy 83.3 ± 0.3 kcal/mol, ΔE 8.8 ± 0.3 kcal/mol

From C=CCO.NN
  NNCCCO   activation energy 45.1 ± 0.5 kcal/mol, ΔE -19.4 ± 0.4 kcal/mol  (addition)

From C=CC(N)=O.NN
  NNCCC(N)=O   activation energy 40.2 ± 0.5 kcal/mol, ΔE -19.7 ± 0.5 kcal/mol  (addition)
  CC(NN)C(N)=O   activation energy 44.4 ± 0.5 kcal/mol, ΔE -24.2 ± 0.5 kcal/mol  (addition)
  C=CC(N)(O)NN   activation energy 45.7 ± 0.5 kcal/mol, ΔE -0.5 ± 0.5 kcal/mol  (addition)
  C=CC(=O)NN.N   activation energy 46.8 ± 0.5 kcal/mol, ΔE -6.4 ± 0.5 kcal/mol

From C=CNC(C)=O.NN
  C=CNC(C)(O)NN   activation energy 43.2 ± 0.6 kcal/mol, ΔE 0.9 ± 0.6 kcal/mol  (addition)
  C=CN.CC(=O)NN   activation energy 51.0 ± 0.6 kcal/mol, ΔE -3.3 ± 0.6 kcal/mol
  CC(=O)NCCNN   activation energy 53.7 ± 0.6 kcal/mol, ΔE -17.5 ± 0.6 kcal/mol  (addition)
  CC(=O)NC(C)NN   activation energy 62.3 ± 0.6 kcal/mol, ΔE -23.6 ± 0.6 kcal/mol  (addition)